Substituent effects on [R]C=CC#N with hydroxylamine (addition), computed (gas phase, electronic energies; relative to separate molecules; closed-shell steps only; lowest routes found; ±0.7 kcal/mol)

R = 2-thienyl: N#C/C=C/c1cccs1.NO → N=C=CC(ON)c1cccs1

| R | barrier (kcal/mol) | reaction energy (kcal/mol) |
|---|---|---|
| propargyl | 56.0 | 9.0 |
| oxiranyl | 56.4 | 10.3 |
| mercapto | 57.1 | 9.8 |
| 4-pyridyl | 59.1 | 11.7 |
| 2-thienyl | 59.7 | 14.5 |
| cyclopropyl | 60.5 | 12.2 |